Loss of hydrogen chloride: 12 computed examples (electronic energies, gas phase; products apart; closed-shell steps only; ±0.6 kcal/mol)

barrier, reaction energy in kcal/mol
C=C(O)[C@@H]1N=NC[C@@]1(Cl)NC → C=C(O)C1N=NC/C1=N/C.Cl: 22, 14
COC/C=N/OC(=O)CCCl → C=CC(=O)O/N=C/COC.Cl: 61, 19
C=CC(N)(Cl)CC1CC1 → C=CC(=N)CC1CC1.Cl: 23, 15
CCC1NC1=C=C(F)Cl → CCC1N=C1C#CF.Cl: 44, 27
CC(F)CCl → C=C(C)F.Cl: 68, 16
CC[C@@](C)(S)[C@H](C)Cl → C=CC(C)(S)CC.Cl: 52, 21
CC(=O)CC(F)CCl → C=C(F)CC(C)=O.Cl: 70, 18
C[C@@]1(Cl)C=C[C@H]1P → C=C1C=CC1P.Cl: 51, 20
ClCC1CCNS1 → C=C1CCNS1.Cl: 64, 17
C=C(C)N(P)C(C)(Cl)SCCl → C=C(C)N(P)C(=C)SCCl.Cl: 26, 14
C[C@@]1(Cl)COC[C@H]1N → C=C1COCC1N.Cl: 51, 21
C[SiH](SN)C(C)(Cl)Cl → C=C(Cl)[SiH](C)SN.Cl: 52, 17